Calculated relative energies of isomers, kJ/mol (gas phase, electronic energies; best shapes found; from a machine-learned potential, ±3 kJ/mol)

| isomer | energy |
|---|---|
| CNC1=C(C(N)=O)CC1 | 0 |
| CNC1=C(C(=N)O)CC1 | 50 |
| C/N=C1\CCC1C(=N)O | 51 |
| C/N=C1\CC\C1=C(\N)O | 72 |

| isomer | energy |
|---|---|
| C=NCC(=C=O)C1=CCC1F | 0 |
| O=C=C(C1=CCC1F)N1CC1 | 85 |
| C=C/C(C#CON1CC1)=C/F | 307 |
| FC1CC=C1C#CON1CC1 | 334 |